Calculated reactions (gas phase, no zero-point energy; relative to separate molecules; ±0.6 kcal/mol)

From N[C@]1(O)CCC[C@]1(N)S
→ N.NC1(S)CCCC1=O: activation energy 39 kcal/mol
→ NC1=CCCC1(N)S.O: activation energy 49 kcal/mol
→ N=C1CCCC1(N)S.O: activation energy 53 kcal/mol
→ N[C@H]1[C@@H](S)CC[C@]1(N)O: activation energy 71 kcal/mol
→ N.NC1(S)CCC=C1O: activation energy 74 kcal/mol


From C=CC=C.Clc1ccc(C2=CCC2)cc1
→ Clc1ccc([C@]23CC=CC[C@H]2CC3)cc1: activation energy 21 kcal/mol
→ C=CCCC1(c2ccc(Cl)cc2)C=CC1: activation energy 36 kcal/mol


From O=C(O)CC1=CCC1.[SiH4]
→ OC(CC1=CCC1)O[SiH3]: activation energy 37 kcal/mol


From C=CB1OC1N.NC1C=N1
→ N[C@H]1OB1CCN[C@H]1C=N1: activation energy 38 kcal/mol


From NCNC(=O)CS
→ C=N.N=C(O)CS: activation energy 41 kcal/mol
→ NC/N=C(\O)CS: activation energy 48 kcal/mol
→ NC/N=C(/O)CS: activation energy 53 kcal/mol
→ N=C(CS)OCN: activation energy 59 kcal/mol
→ NCN/C(O)=C\S: activation energy 62 kcal/mol


From CC(=O)NC1=CCC1.c1ccoc1
→ CC(=O)NC1=CC[C@H]1[C@H]1CC=CO1: activation energy 38 kcal/mol
→ CC(=O)/N=C1/CC[C@H]1[C@@H]1C=COC1: activation energy 47 kcal/mol


From C1=CCC1.O=COO
→ C1C[C@@H]2O[C@H]12.O=CO: activation energy 16 kcal/mol
→ OO[C@H](O)[C@@H]1C=CC1: activation energy 42 kcal/mol
→ OOCOC1C=CC1: activation energy 56 kcal/mol


From N#CC1=CCC1.O=CO
→ N=C(OC=O)C1=CCC1: activation energy 25 kcal/mol
→ N#C[C@H]1CC[C@@H]1OC=O: activation energy 33 kcal/mol
→ N#CC1(OC=O)CCC1: activation energy 40 kcal/mol
→ N#CC1=CCC1OCO: activation energy 58 kcal/mol


From CO[C@]1([C@H](C)N)CS1
→ CO[C@@H](C=S)[C@H](C)N: activation energy 48 kcal/mol


From C=C=C(F)PC(=S)C(N)=O
→ C=C=C(F)/P=C(/S)C(N)=O: activation energy 38 kcal/mol
→ C=C/C(F)=P/C(=S)C(N)=O: activation energy 43 kcal/mol
→ C=C=C(F)PC(=S)C(=N)O: activation energy 50 kcal/mol
→ C=C=C=PC(=S)C(N)=O.F: activation energy 58 kcal/mol


From C1OC2=C(N2)O1
→ N=C1[C]OCO1: activation energy 1 kcal/mol


From O=C([C@H](O)C[C@H](O)F)[C@@H]1CN1
→ F.O=CC[C@@H](O)C(=O)[C@@H]1CN1: activation energy 45 kcal/mol
→ C/N=C/C(=O)[C@H](O)C[C@H](O)F: activation energy 71 kcal/mol